Computed reactions, easiest found (gas phase, no zero-point energy; relative to separate molecules; products apart, ions in contact)

{"reactant": "C=P.ClCCc1ccco1", "reactions_kj_mol": [{"product": "ClCC[C@@]12C=C[C@@H](CP1)O2", "barrier": 43, "reaction_energy": -84, "error": 3, "type": "[4+2] cycloaddition"}, {"product": "CPC1C=CO/C1=C/CCl", "barrier": 95, "reaction_energy": -54, "error": 3, "type": "addition"}, {"product": "PCC1C=CO/C1=C/CCl", "barrier": 122, "reaction_energy": -34, "error": 3, "type": "addition"}, {"product": "C=PC1CC=C(CCCl)O1", "barrier": 147, "reaction_energy": -33, "error": 3, "type": "addition"}, {"product": "C=PC1(CCCl)C=CCO1", "barrier": 162, "reaction_energy": -14, "error": 3, "type": "addition"}]}

---

{"reactant": "C=P.ClCCc1ccccc1", "reactions_kj_mol": [{"product": "ClCCC1=C[C@@H]2C=C[C@H]1CP2", "barrier": 80, "reaction_energy": -33, "error": 3, "type": "[4+2] cycloaddition"}, {"product": "ClCCC1=C[C@@H]2C=C[C@H]1PC2", "barrier": 80, "reaction_energy": -31, "error": 3, "type": "[4+2] cycloaddition"}, {"product": "ClCC[C@]12C=C[C@H](C=C1)PC2", "barrier": 82, "reaction_energy": -25, "error": 4, "type": "[4+2] cycloaddition"}, {"product": "ClCC[C@]12C=C[C@H](C=C1)CP2", "barrier": 83, "reaction_energy": -23, "error": 3, "type": "[4+2] cycloaddition"}, {"product": "CPC1C=CC=C/C1=C\\CCl", "barrier": 119, "reaction_energy": -2, "error": 3, "type": "addition"}, {"product": "C=P[C@@H]1C=CC=C[C@H]1CCCl", "barrier": 193, "reaction_energy": 39, "error": 3, "type": "addition"}, {"product": "C=P[C@H]1C=C[C@H](CCCl)C=C1", "barrier": 198, "reaction_energy": 40, "error": 4, "type": "addition"}]}

---

{"reactant": "C=P.CC(O)Cl", "reactions_kj_mol": [{"product": "CPOC(C)Cl", "barrier": 120, "reaction_energy": -148, "error": 2, "type": "addition"}, {"product": "CC(Cl)OCP", "barrier": 175, "reaction_energy": -60, "error": 2, "type": "addition"}, {"product": "C=POC(C)Cl.[H][H]", "barrier": 237, "reaction_energy": -6, "error": 2}]}

---

{"reactant": "CC(=O)C(C)Cl.P", "reactions_kj_mol": [{"product": "C[C@@H](Cl)[C@](C)(O)P", "barrier": 180, "reaction_energy": -45, "error": 2, "type": "addition"}, {"product": "C[C@@H](Cl)[C@@](C)(O)P", "barrier": 199, "reaction_energy": -47, "error": 2, "type": "addition"}, {"product": "C[C@H](Cl)[C@@H](C)OP", "barrier": 258, "reaction_energy": -70, "error": 2, "type": "addition"}, {"product": "C[C@@H](Cl)[C@@H](C)OP", "barrier": 265, "reaction_energy": -71, "error": 2, "type": "addition"}, {"product": "CCC(C)=O.PCl", "barrier": 297, "reaction_energy": -62, "error": 2}, {"product": "CC(=O)P.CCCl", "barrier": 314, "reaction_energy": 5, "error": 2}, {"product": "CC(P)Cl.CC=O", "barrier": 396, "reaction_energy": 21, "error": 2}]}

---

{"reactant": "CC(Cl)[N+](=O)[O-].O=P(O)(O)O", "reactions_kj_mol": [{"product": "CC(Cl)OP(=O)(O)O.O=NO", "barrier": 196, "reaction_energy": 1, "error": 3}]}

---

{"reactant": "CCCl.O=P(O)(O)O", "reactions_kj_mol": [{"product": "CCO[P+](O)(O)O.[Cl-]", "barrier": 183, "reaction_energy": -15, "error": 3, "type": "substitution at carbon"}, {"product": "CCOP(=O)(O)O.Cl", "barrier": 208, "reaction_energy": 16, "error": 3}, {"product": "CC(Cl)P(O)(O)(O)O", "barrier": 247, "reaction_energy": 87, "error": 2, "type": "addition"}, {"product": "OP(O)(O)(O)CCCl", "barrier": 268, "reaction_energy": 103, "error": 3, "type": "addition"}]}

---

{"reactant": "C#CC(C)Cl.c1cc[nH]c1", "reactions_kj_mol": [{"product": "C[C@@H](Cl)C1=C[C@@H]2C=C[C@H]1N2", "barrier": 125, "reaction_energy": -37, "error": 3, "type": "[4+2] cycloaddition"}, {"product": "CC=C=C[C@@H]1NC=C[C@@H]1Cl", "barrier": 171, "reaction_energy": -22, "error": 3}, {"product": "C=C([C@@H]1C=CN=C1)[C@H](C)Cl", "barrier": 209, "reaction_energy": -91, "error": 3, "type": "addition"}, {"product": "C[C@@H](Cl)C#C[C@H]1C=CCN1", "barrier": 217, "reaction_energy": 14, "error": 3, "type": "addition"}, {"product": "C=C(C(C)Cl)n1cccc1", "barrier": 230, "reaction_energy": -152, "error": 3, "type": "addition"}]}

---

{"reactant": "CC(O)Cl.c1cc[nH]c1", "reactions_kj_mol": [{"product": "C1=CN=CC1.CC=O.Cl", "barrier": 113, "reaction_energy": 117, "error": 3, "type": "loss of hydrogen chloride"}]}